Computed reactant, transition state and product (gas phase, electronic energies; from a machine-learned potential, ±0.6 kcal/mol)

CC(N)(F)CCl → CC(=N)CCl.F (loss of hydrogen fluoride)

Reactant (Å):
C 0.48 0.40 -1.19
C 0.30 -0.11 0.22
N 0.17 -1.51 0.25
F 1.44 0.33 0.95
C -0.84 0.56 0.97
Cl -2.43 0.28 0.23
H -0.40 0.17 -1.78
H 1.35 -0.09 -1.64
H 0.64 1.47 -1.19
H 0.94 -1.96 -0.23
H 0.11 -1.86 1.19
H -0.88 0.18 1.99
H -0.68 1.64 1.00

Transition state (Å), 41.9 kcal/mol above it:
C 0.37 0.32 -1.34
C 0.06 -0.24 -0.00
N 0.54 -1.38 0.37
F 1.19 0.29 1.92
C -0.95 0.45 0.85
Cl -2.54 0.27 -0.00
H -0.54 0.52 -1.90
H 1.03 -0.33 -1.91
H 0.88 1.27 -1.17
H 1.23 -1.83 -0.21
H 0.70 -1.36 1.40
H -1.04 0.00 1.83
H -0.74 1.51 0.93

Product (Å), at 3.3 kcal/mol:
C 0.30 0.34 -1.58
C 0.16 -0.09 -0.16
N 0.81 -1.04 0.39
F 0.44 -1.46 2.95
C -0.80 0.68 0.71
Cl -2.46 0.55 0.07
H -0.66 0.32 -2.08
H 1.00 -0.31 -2.12
H 0.67 1.36 -1.62
H 1.44 -1.50 -0.26
H 0.63 -1.39 2.02
H -0.80 0.28 1.72
H -0.54 1.73 0.72

Changing bonds at start, saddle and product (Å; atoms numbered as listed): C2–F4 1.43, 2.29, 3.41; N3–H11 1.01, 1.03, 1.68; F4–H11 2.57, 1.80, 0.95


N#CC(CC(N)=O)C(F)F → N#CC(CC(=N)O)C(F)F ([1,3] hydrogen shift)

Reactant (Å):
C 0.23 0.42 0.63
C -1.11 0.12 -0.05
C -2.11 1.14 0.26
N -2.90 1.96 0.50
C 1.00 -0.87 0.85
N 2.35 -0.75 0.78
O 0.44 -1.91 1.13
C -0.96 0.01 -1.56
F -0.02 -0.91 -1.85
F -0.53 1.19 -2.08
H 0.79 1.15 0.05
H 0.04 0.84 1.61
H -1.47 -0.84 0.32
H 2.78 0.06 0.39
H 2.90 -1.59 0.89
H -1.89 -0.26 -2.07

Transition state (Å), 47.2 kcal/mol above it:
C 0.24 0.52 0.63
C -1.08 0.12 -0.04
C -2.14 1.08 0.26
N -2.97 1.85 0.50
C 1.15 -0.66 0.78
N 2.45 -0.73 0.67
O 0.72 -1.82 1.11
C -0.93 -0.00 -1.56
F 0.04 -0.90 -1.83
F -0.54 1.19 -2.07
H 0.72 1.32 0.08
H 0.03 0.88 1.63
H -1.38 -0.86 0.34
H 3.05 0.03 0.38
H 2.03 -1.94 1.00
H -1.85 -0.30 -2.05

Product (Å), at 12.9 kcal/mol:
C 0.26 0.51 0.69
C -1.02 0.09 -0.04
C -2.10 1.06 0.22
N -2.93 1.83 0.42
C 1.29 -0.59 0.74
N 2.52 -0.52 0.45
O 0.76 -1.74 1.20
C -0.83 -0.02 -1.55
F 0.07 -1.00 -1.80
F -0.32 1.13 -2.04
H 0.68 1.40 0.24
H -0.01 0.75 1.72
H -1.35 -0.88 0.32
H 2.77 0.39 0.11
H 1.48 -2.38 1.21
H -1.75 -0.25 -2.08

Bond lengths, start to saddle to product (Å; atoms in order): N6–H15 1.00, 1.33, 2.26; O7–H15 2.49, 1.32, 0.96


CC(NS)N(O)CO → C=O.CC(NO)NS (loss of formaldehyde)

Reactant (Å):
C -1.15 -1.07 1.27
C -0.28 -0.46 0.19
N -1.13 0.04 -0.90
S -0.71 -0.30 -2.51
N 0.53 0.61 0.76
O -0.31 1.72 1.04
C 1.59 1.08 -0.14
O 2.56 0.08 -0.28
H -0.52 -1.41 2.09
H -1.70 -1.92 0.87
H -1.85 -0.34 1.65
H 0.43 -1.18 -0.20
H -2.11 -0.13 -0.73
H -0.81 -1.65 -2.52
H -0.80 1.86 0.21
H 1.98 1.99 0.32
H 1.22 1.30 -1.14
H 2.90 -0.10 0.59

Transition state (Å), 42.5 kcal/mol above it:
C -0.89 -1.12 1.32
C -0.29 -0.46 0.10
N -1.34 0.13 -0.72
S -1.13 0.25 -2.40
N 0.64 0.62 0.53
O -0.07 1.72 1.01
C 1.86 0.85 -0.42
O 2.68 -0.00 0.24
H -0.10 -1.53 1.95
H -1.54 -1.94 1.01
H -1.46 -0.41 1.90
H 0.34 -1.15 -0.46
H -2.25 -0.23 -0.47
H -1.05 -1.05 -2.73
H -0.81 1.80 0.38
H 2.07 1.92 -0.34
H 1.60 0.58 -1.45
H 1.58 0.16 1.11

Product (Å), at 15.3 kcal/mol:
C -1.06 -1.07 1.53
C -0.46 -0.39 0.31
N -1.53 -0.07 -0.62
S -1.13 0.21 -2.24
N 0.28 0.83 0.60
O -0.48 1.64 1.50
C 2.55 0.65 -1.20
O 2.86 -0.35 -0.60
H -0.28 -1.27 2.26
H -1.50 -2.03 1.25
H -1.81 -0.44 1.99
H 0.29 -1.05 -0.15
H -2.32 -0.69 -0.53
H -0.67 -1.00 -2.61
H -0.80 2.34 0.92
H 2.90 1.64 -0.89
H 1.90 0.61 -2.09
H 1.10 0.58 1.14

Changing bonds at start, saddle and product (Å; atoms numbered as listed): N5–C7 1.46, 1.56, 2.91; O8–H18 0.96, 1.41, 2.65; N5–H18 2.48, 1.19, 1.01